Loss of hydrogen bromide: 12 computed examples (gas phase, no zero-point energy; products apart; closed-shell steps only)

barrier, reaction energy in kcal/mol
C=C(/C=C/OC)C(O)Br | Br.C=C(C=O)/C=C/OC | 25.7 ± 0.7 | +9.0 ± 0.7
C[C@H]1[NH2+][BH2-][C@@](C)(Br)[C@@H]1F | Br.C=C1[BH2-][NH2+][C@H](C)[C@H]1F | 36.0 ± 0.6 | +27.2 ± 0.6
CP1CC[C@H](O)[C@@H]1Br | Br.CP1CCC(=O)C1 | 47.2 ± 0.6 | +5.1 ± 0.6
CSC(F)([SiH3])Br | Br.CSC(F)=[SiH2] | 45.8 ± 0.5 | +37.2 ± 0.4
COC(C)C(Br)Br | Br.CO/C(C)=C/Br | 57.9 ± 0.5 | +17.2 ± 0.5
C=CC(=C)NC(C)CBr | Br.C=CC(=C)NC(=C)C | 62.8 ± 0.7 | +18.4 ± 0.7
CC/C(C)=C/C(Cl)(Br)OC | Br.C=C(/C=C(/Cl)OC)CC | 26.5 ± 0.7 | +17.2 ± 0.7
COC(C)C(Br)Br | Br.CO/C(C)=C\Br | 57.0 ± 0.5 | +16.6 ± 0.5
[BH3-][SH+]CBr | Br.[BH3-][S+]=C | 49.4 ± 0.3 | +18.9 ± 0.4
CSC1(CCCBr)CS1 | Br.C=CCC1(SC)CS1 | 59.0 ± 0.7 | +21.8 ± 0.7
C[C@H]1CC=C(SCF)[C@H]1CBr | Br.C=C1C(SCF)=CCC1C | 57.3 ± 0.8 | +14.8 ± 0.8
CCC/C(C)=C(/S)CBr | Br.C=C(S)/C(C)=C/CC | 39.2 ± 0.7 | +20.5 ± 0.7